Calculated relative energies of isomers, kJ/mol (gas phase, electronic energies; best shapes found; ±2 kJ/mol)

| isomer | energy |
|---|---|
| CC1=C(N)O[SiH2][SiH]1N | 0 |
| C[C@@H]1C(=N)O[SiH2][Si@@H]1N | 5 |
| C[C@@H]1C(=N)O[SiH2][Si@H]1N | 7 |
| CC(=C=N)[SiH](N)[SiH2]O | 63 |
| CC1=C(N)O[SiH-][SiH]1[NH3+] | 171 |
| CC1=C([NH-])[OH+][SiH2][SiH]1N | 216 |